Calculated barriers (gas phase, no zero-point energy; closed-shell steps only)

{"reactant": "CCC#C/C=C/[SiH3]", "reactions_kcal_mol": [{"product": "CCC#CC1C[SiH2]1", "barrier": 65.7, "error": 2.1}, {"product": "CC=C=C=CC[SiH3]", "barrier": 72.8, "error": 0.5, "type": "[1,5] hydrogen shift"}, {"product": "[SiH3]CC=C=C1CC1", "barrier": 83.2, "error": 0.5}, {"product": "CC/C=C1C=C\\1[SiH3]", "barrier": 101.8, "error": 0.5}, {"product": "[SiH3]/C=C/C=C1CC1", "barrier": 105.1, "error": 0.5}]}